Computed reactions, easiest found (electronic energies, gas phase; products apart, ions in contact; from a machine-learned potential)

Reactant: O=[N+]([O-])CC1CO1
Product: C=[N+]([O-])OCC=O
Barrier: 210 ± 2 kJ/mol
Reaction energy: +10 ± 2 kJ/mol

Reactant: O=[N+]([O-])CC1CO1
Product: C=CC[O-].O=[N+]=O
Barrier: 261 ± 9 kJ/mol
Reaction energy: +244 ± 9 kJ/mol

Reactant: O=[N+]([O-])CC1CO1
Product: O=NOCC1CO1
Barrier: 271 ± 2 kJ/mol
Reaction energy: +6 ± 2 kJ/mol

Reactant: O=[N+]([O-])CC1CO1
Product: [O-]/[N+](O)=C\C1CO1
Barrier: 273 ± 2 kJ/mol
Reaction energy: +49 ± 2 kJ/mol

Reactant: O=[N+]([O-])CC1CO1
Product: ON1C[C@H]2O[C@H]2O1
Barrier: 286 ± 9 kJ/mol
Reaction energy: +22 ± 2 kJ/mol

Reactant: O=[N+]([O-])CC1CO1
Product: C=COCON=O
Barrier: 287 ± 2 kJ/mol
Reaction energy: -28 ± 2 kJ/mol


Reactant: O=[N+]([O-])CC1CCC1
Product: C=C1CCC1.O=NO
Barrier: 224 ± 3 kJ/mol
Reaction energy: +85 ± 2 kJ/mol

Reactant: O=[N+]([O-])CC1CCC1
Product: O=NOCC1CCC1
Barrier: 269 ± 3 kJ/mol
Reaction energy: +12 ± 2 kJ/mol

Reactant: O=[N+]([O-])CC1CCC1
Product: [O-]/[N+](O)=C/C1CCC1
Barrier: 288 ± 2 kJ/mol
Reaction energy: +59 ± 2 kJ/mol


Reactant: CN(C)C[N+](=O)[O-]
Product: CN(C)CON=O
Barrier: 138 ± 2 kJ/mol
Reaction energy: 0 ± 2 kJ/mol

Reactant: CN(C)C[N+](=O)[O-]
Product: O=NO.[CH]N(C)C
Barrier: 157 ± 2 kJ/mol
Reaction energy: +211 ± 2 kJ/mol

Reactant: CN(C)C[N+](=O)[O-]
Product: C=[N+](C)CN([O-])O
Barrier: 190 ± 9 kJ/mol
Reaction energy: +185 ± 2 kJ/mol

Reactant: CN(C)C[N+](=O)[O-]
Product: C[N+](C)=CN([O-])O
Barrier: 280 ± 2 kJ/mol
Reaction energy: +59 ± 2 kJ/mol

Reactant: CN(C)C[N+](=O)[O-]
Product: C=NC.CON=O
Barrier: 367 ± 2 kJ/mol
Reaction energy: +88 ± 2 kJ/mol


Reactant: O=[N+]([O-])C[SiH3]
Product: C=[N+]([O-])O[SiH3]
Barrier: 121 ± 2 kJ/mol
Reaction energy: -33 ± 1 kJ/mol

Reactant: O=[N+]([O-])C[SiH3]
Product: C[SiH2]ON=O
Barrier: 219 ± 2 kJ/mol
Reaction energy: -156 ± 1 kJ/mol

Reactant: O=[N+]([O-])C[SiH3]
Product: [O-]/[N+](O)=C/[SiH3]
Barrier: 252 ± 1 kJ/mol
Reaction energy: +43 ± 1 kJ/mol

Reactant: O=[N+]([O-])C[SiH3]
Product: O=NOC[SiH3]
Barrier: 279 ± 2 kJ/mol
Reaction energy: +22 ± 1 kJ/mol